Calculated start, saddle point and product (electronic energies, gas phase; machine-learned potential, ±0.7 kcal/mol)

C=C[C@@]1(F)N[C@H]1C → C=C[C-](F)/[NH+]=C\C (ring opening)

Start (Å)
C -1.10 -1.52 -1.13
C -1.36 -0.75 -0.08
C -0.33 -0.32 0.89
F -0.80 -0.43 2.18
N 1.04 -0.71 0.70
C 0.67 0.74 0.70
C 0.86 1.48 -0.59
H -0.10 -1.89 -1.30
H -1.88 -1.80 -1.82
H -2.36 -0.38 0.11
H 1.44 -0.97 1.59
H 0.90 1.28 1.61
H 0.30 2.41 -0.58
H 1.92 1.71 -0.74
H 0.52 0.88 -1.43

Saddle point (Å), 45 kcal/mol above the start
C -1.00 -1.67 -1.22
C -1.48 -1.08 -0.09
C -0.67 -0.45 0.86
F -1.31 0.12 1.92
N 0.70 -0.46 0.86
C 1.06 0.88 0.82
C 0.97 1.63 -0.46
H 0.06 -1.62 -1.45
H -1.66 -2.18 -1.90
H -2.55 -1.08 0.11
H 1.21 -1.16 1.38
H 1.53 1.33 1.69
H 0.63 2.65 -0.31
H 1.95 1.69 -0.94
H 0.29 1.13 -1.15

Product (Å), 23 kcal/mol from the start
C -0.77 -2.68 -0.56
C -1.40 -1.54 -0.19
C -0.79 -0.29 0.08
F -1.57 0.79 0.29
N 0.52 -0.11 0.26
C 1.28 1.00 0.40
C 0.75 2.37 0.15
H 0.29 -2.71 -0.78
H -1.32 -3.59 -0.67
H -2.47 -1.54 -0.06
H 1.02 -0.98 0.31
H 2.31 0.81 0.62
H 0.05 2.71 0.92
H 1.58 3.07 0.13
H 0.23 2.43 -0.80

Bond lengths, start to saddle to product (Å; atoms in order): C3–C6 1.48, 2.18, 2.46


CC/C(N)=C(/C=O)CCO → CCC(=N)/C(=C\O)CCO ([1,5] hydrogen shift)

Start (Å)
C -2.32 1.43 -0.27
C -1.41 0.45 -1.02
C 0.04 0.75 -0.76
N 0.61 1.61 -1.62
C 0.73 0.22 0.30
C 2.11 0.58 0.53
O 2.78 1.34 -0.17
C 0.10 -0.76 1.26
C 0.31 -2.21 0.87
O 1.70 -2.48 0.94
H -3.36 1.22 -0.48
H -2.10 2.46 -0.55
H -2.16 1.34 0.81
H -1.60 0.53 -2.09
H -1.64 -0.57 -0.73
H 1.58 1.86 -1.46
H 0.09 1.97 -2.40
H 2.57 0.12 1.41
H -0.97 -0.58 1.37
H 0.54 -0.62 2.25
H -0.24 -2.87 1.55
H -0.06 -2.37 -0.15
H 1.87 -3.34 0.56

Saddle point (Å), 8 kcal/mol above the start
C -2.32 1.40 -0.26
C -1.43 0.45 -1.05
C 0.02 0.76 -0.81
N 0.68 1.56 -1.62
C 0.72 0.24 0.32
C 2.04 0.63 0.49
O 2.66 1.43 -0.31
C 0.10 -0.74 1.27
C 0.29 -2.19 0.86
O 1.67 -2.49 0.95
H -3.38 1.19 -0.44
H -2.14 2.44 -0.55
H -2.14 1.32 0.81
H -1.63 0.55 -2.12
H -1.65 -0.58 -0.78
H 1.85 1.68 -1.13
H 0.16 1.92 -2.41
H 2.60 0.25 1.34
H -0.96 -0.56 1.41
H 0.56 -0.63 2.26
H -0.29 -2.85 1.52
H -0.07 -2.34 -0.17
H 1.84 -3.35 0.56

Product (Å), 6 kcal/mol from the start
C -2.32 1.37 -0.22
C -1.44 0.43 -1.04
C 0.02 0.77 -0.87
N 0.64 1.53 -1.70
C 0.73 0.27 0.31
C 2.01 0.66 0.53
O 2.72 1.47 -0.24
C 0.11 -0.72 1.25
C 0.27 -2.16 0.80
O 1.65 -2.49 0.92
H -3.37 1.12 -0.35
H -2.17 2.40 -0.52
H -2.08 1.30 0.84
H -1.69 0.53 -2.10
H -1.63 -0.60 -0.76
H 2.13 1.71 -1.00
H 0.04 1.82 -2.47
H 2.55 0.30 1.40
H -0.95 -0.52 1.40
H 0.58 -0.63 2.23
H -0.34 -2.82 1.43
H -0.07 -2.28 -0.23
H 1.79 -3.35 0.52

Changing bonds at start, saddle and product (Å; atoms numbered as listed): N4–H16 1.01, 1.27, 1.65; O7–H16 1.84, 1.19, 1.00